Loss of nitrogen, calculated (electronic energies, gas phase; closed-shell steps only; machine-learned potential)

(barrier; kJ/mol)
C=C(Cl)C(C)N=N>>C/C=C(/C)Cl.N#N  48 ± 2
N=NC(=S)C(=O)NOCO>>N#N.[O-]C(=C=[SH+])NOCO  84 ± 3
N=NC(=S)C(=O)NOCO>>N#N.OCONC(O)=C=S  109 ± 3
N#C[C@@]1(O)N=NC[C@@H]1Cl>>N#C[C@@]1(O)C[C@@H]1Cl.N#N  160 ± 9
N=NC(=S)C(=O)NOCO>>N#N.O=C(C=S)NOCO  203 ± 3
C=C(Cl)C(C)N=N>>C=C(Cl)CC.N#N  275 ± 2